Calculated reaction path (electronic energies, gas phase; from a machine-learned potential, ±0.7 kcal/mol)

COP(=O)(CN(C)C)OC → COP1(O)(CN(C)C)CO1

24
reactant, positions in Å
C -0.03 -0.84 0.29
P 0.19 0.15 -1.21
O -0.89 1.11 -1.47
O 0.45 -0.92 -2.34
C -0.65 -1.41 -3.12
O 1.64 0.75 -1.10
C 1.81 2.05 -0.50
N -0.07 -0.01 1.49
C -1.37 0.62 1.65
C 0.25 -0.81 2.66
H -0.92 -1.47 0.17
H 0.84 -1.49 0.34
H -1.41 -0.64 -3.22
H -1.08 -2.29 -2.64
H -0.26 -1.68 -4.09
H 1.14 2.76 -0.97
H 2.84 2.32 -0.67
H 1.61 1.99 0.57
H -1.35 1.26 2.53
H -2.17 -0.13 1.79
H -1.61 1.22 0.77
H 1.25 -1.23 2.56
H -0.47 -1.64 2.80
H 0.21 -0.18 3.54

24
transition state, 66.5 kcal/mol above the reactant
C 0.12 -0.93 0.18
P 0.49 0.00 -1.32
O -0.49 1.19 -1.57
O 0.69 -0.95 -2.50
C -0.88 -1.10 -2.71
O 1.90 0.64 -1.06
C 2.06 1.87 -0.33
N -0.27 -0.05 1.28
C -1.70 0.20 1.25
C 0.11 -0.64 2.56
H -0.63 -1.71 -0.04
H 1.06 -1.43 0.43
H -1.17 0.56 -2.05
H -1.07 -2.15 -2.48
H -0.98 -0.94 -3.78
H 1.54 2.67 -0.85
H 3.13 2.06 -0.30
H 1.66 1.76 0.68
H -1.96 0.88 2.05
H -2.28 -0.73 1.38
H -1.98 0.65 0.30
H 1.19 -0.77 2.61
H -0.37 -1.62 2.72
H -0.20 0.03 3.36

24
product, 51.5 kcal/mol relative to the reactant
C -0.06 -0.99 0.11
P 0.32 -0.14 -1.47
O -0.74 1.01 -1.85
O 1.26 -0.93 -2.46
C -0.15 -1.46 -2.62
O 1.47 0.89 -1.01
C 1.30 2.14 -0.37
N 0.01 -0.19 1.32
C -1.20 0.59 1.49
C 0.22 -1.04 2.48
H -1.04 -1.47 -0.01
H 0.69 -1.78 0.15
H -1.50 0.61 -2.29
H -0.20 -2.51 -2.35
H -0.51 -1.27 -3.62
H 0.56 2.75 -0.90
H 2.26 2.64 -0.40
H 0.99 2.01 0.66
H -1.12 1.20 2.39
H -2.09 -0.05 1.58
H -1.34 1.26 0.64
H 1.16 -1.58 2.37
H -0.59 -1.78 2.61
H 0.27 -0.43 3.37

Changing bonds at start, saddle and product (Å; atoms numbered as listed): C5–H13 1.09, 1.81, 2.50; P2–C5 2.60, 2.24, 1.82; O3–H13 2.53, 1.05, 0.96